Calculated barriers (gas phase, electronic energies; relative to separate molecules; closed-shell steps only; from a machine-learned potential)

reaction, barrier (kcal/mol)
CC/C=C1\N(C=O)C1(O)ON>>CC/C=C\N(C=O)C(=O)ON  50.8 ± 0.8
CC/C=C1\N(C=O)C1(O)ON>>CC/C=C1/C(=O)N1C=O.NO  64.1 ± 0.8
CC[C@@H](CF)[C@]1(C)CCCS1>>CC/C(CF)=C(\C)CCCS  69.3 ± 0.8
N#COC1OS1.OC1(Cl)CC1>>N=C(OC1OS1)OC1(Cl)CC1  42.7 ± 0.8
CCC(OCN)=C(O)O>>C=N.CCC(=O)C(O)O  41.6 ± 0.6
CCC(OCN)=C(O)O>>C=[NH2+].CC/C(O)=C(/[O-])O  44.5 ± 2.1
CCC(OCN)=C(O)O>>CCC(=C=O)OCN.O  53.1 ± 0.6
CCC(OCN)=C(O)O>>CCC(OCN)C(=O)O  58.5 ± 0.6
C/C(N)=C(\N)F.CC/C=C(\F)Cl>>CCC[C@@](F)(Cl)[C@@](C)(N)C(=N)F  31.4 ± 0.8
C/C(N)=C(\N)F.CC/C=C(\F)Cl>>C=C(N)[C@@](N)(F)[C@@](F)(Cl)CCC  33.9 ± 0.8
C/C(N)=C(\N)F.CC/C=C(\F)Cl>>CC[C@@H]([C@H](F)Cl)[C@](N)(F)C(C)=N  42.7 ± 0.8
C/C(N)=C(\N)F.CC/C=C(\F)Cl>>CCCC(F)(Cl)N/C(F)=C(\C)N  55.3 ± 0.8
CC1(ON)CNNC1=N>>CC1(ON)CNN=C1N  51.9 ± 0.6
CC1(ON)CNNC1=N>>CC(=O)CNNC(=N)N  61.8 ± 0.7
CC1(ON)CNNC1=N>>Cc1c[nH][nH]c1=N.NO  63.2 ± 0.7
CC1(ON)CNNC1=N>>C=C1CNNC1=N.NO  63.9 ± 0.7
CC1(ON)CNNC1=N>>CC(C=N)(ON)C(=N)N  66.6 ± 2.1
CC1(ON)CNNC1=N>>CC(C#N)(CNN)ON  70.0 ± 0.6
[BH3-]/[NH+]=C/C>>BNCC  26.4 ± 0.3
[BH3-]/[NH+]=C/C>>BN=CC.[H][H]  48.4 ± 0.3
[BH3-]/[NH+]=C/C>>BNC=C.[H][H]  50.8 ± 0.3
[BH3-]/[NH+]=C/C>>CC1[BH2-][NH2+]1  70.2 ± 0.4
O=C[C@@]1([SiH3])[C@H]2CON21>>O=CC1=NC1CO[SiH3]  32.0 ± 0.6
O=C[C@@]1([SiH3])[C@H]2CON21>>O=NC1COC=C1[SiH3]  50.1 ± 0.9
C/C=C\N=O.O[C@@H]1C[C@]1(F)Cl>>C[C@@H](/C=[NH+]/[O-])O[C@@H]1C[C@]1(F)Cl  34.0 ± 0.9
CC1(O)CCC=C=C1Cl>>C#C/C(Cl)=C(\C)O.C=C  42.3 ± 0.7
CC1(O)CCC=C=C1Cl>>CC(=O)CCCC#CCl  42.7 ± 0.6
CC1(O)CCC=C=C1Cl>>C=C1CCC=C=C1Cl.O  69.1 ± 0.7
CC1(O)CCC=C=C1Cl>>CCC=C=C(Cl)C(C)=O  80.9 ± 0.6
BCNC#CC.CPC(=O)CF>>BCN=C=C(C)C(O)(CF)PC  18.0 ± 0.8
BCNC#CC.CPC(=O)CF>>BCNC(=C=C)C(O)(CF)PC  27.7 ± 0.8
BCNC#CC.CPC(=O)CF>>BCN/C(=C/C)O/C(=C/F)PC  39.2 ± 0.9
CO[C@@H]1NO[C@H]1C>>CC=O.COC=N  38.8 ± 2.1
CO[C@@H]1NO[C@H]1C>>C=CC(NO)OC  63.1 ± 0.5